Calculated reactions (gas phase, no zero-point energy; relative to separate molecules; closed-shell steps only)

# OC1(Br)NSS1
  Br.O=C1NSS1   activation energy 30 ± 2 kJ/mol  (loss of hydrogen bromide)
  O=C(Br)NSS   activation energy 88 ± 2 kJ/mol

---

# CC1(O)OC1=S
  CC(=O)C(=O)S   activation energy 15 ± 2 kJ/mol
  CC1(O)SC1=O   activation energy 40 ± 2 kJ/mol  ([1,3] shift of a group)

---

# C=C(N)C(=O)F.ClC1COC1
  N/C(CC1(Cl)COC1)=C(/O)F   activation energy 269 ± 3 kJ/mol  (addition)
  N/C(C[C@H]1OC[C@@H]1Cl)=C(/O)F   activation energy 278 ± 3 kJ/mol  (addition)

---

# CCC(=O)C(=S)CF
  CCC1(O)S/C1=C/F   activation energy 211 ± 2 kJ/mol
  C/C=C(\[O-])C(=[SH+])CF   activation energy 226 ± 9 kJ/mol  ([1,4] hydrogen shift)
  CCC(=O)/C(S)=C\F   activation energy 249 ± 2 kJ/mol  ([1,3] hydrogen shift)
  C[C@H]1S[C@@H](CF)C1=O   activation energy 276 ± 9 kJ/mol
  C/C=C(\O)C(=S)CF   activation energy 306 ± 2 kJ/mol  ([1,3] hydrogen shift)